[R]CN=C=S with phosphaethene (addition): calculated barriers for 9 substituents R (gas phase, electronic energies; relative to separate molecules; lowest routes found)

R = allyl: C=CCCN=C=S.C=P → C=CCC/N=C/SP=C

barrier, eV
C=P.S=C=NCCCl → C=PS/C=N/CCCl: 1.85 ± 0.02
C=P.CCCN=C=S → C=PS/C=N/CCC: 1.80 ± 0.03
C=P.CN(C)CN=C=S → C=PS/C=N/CN(C)C: 1.88 ± 0.03
C=CCCN=C=S.C=P → C=CCC/N=C/SP=C: 1.81 ± 0.03
C=P.S=C=NCc1ccco1 → C=PS/C=N/Cc1ccco1: 1.71 ± 0.03
C=P.NCCN=C=S → C=PS/C=N/CCN: 1.89 ± 0.03
C=P.FC(F)(F)c1ccc(CN=C=S)cc1 → C=PS/C=N/Cc1ccc(C(F)(F)F)cc1: 1.74 ± 0.05
C=P.FC(F)(F)OCN=C=S → C=PS/C=N/COC(F)(F)F: 1.71 ± 0.04
C=P.CN=C=S → C=PS/C=N/C: 1.76 ± 0.02